Easiest reactions found, calculated (gas phase, electronic energies; products apart; closed-shell steps only; machine-learned potential)

CC1(O)SC=C1N

| product | barrier (kcal/mol) | reaction energy (kcal/mol) |
|---|---|---|
| C/C(O)=C(/N)C=S | 20.0 ± 0.5 | -13.4 ± 0.5 |
| C=C1SC=C1N.O | 75.6 ± 0.5 | 18.4 ± 0.5 |

* * *

OC1=CCN=C1CCl

| product | barrier (kcal/mol) | reaction energy (kcal/mol) |
|---|---|---|
| OC1=C(CCl)N=CC1 | 35.0 ± 0.6 | 2.6 ± 0.6 |
| Oc1cc[nH]c1CCl | 37.7 ± 0.6 | -9.2 ± 0.6 |
| O=C1CCN=C1CCl | 70.2 ± 0.6 | -6.2 ± 0.6 |
| OC1=CCN/C1=C/Cl | 72.2 ± 0.6 | 7.9 ± 0.6 |

* * *

CC(C)=NN(C)C(C)=C(C)C

| product | barrier (kcal/mol) | reaction energy (kcal/mol) |
|---|---|---|
| C.C=C(C)/N=N/C(C)=C(C)C | 64.7 ± 2.1 | 9.3 ± 0.8 |